Loss of methanethiol, calculated reaction energy (gas phase, no zero-point energy; products apart; closed-shell steps only; machine-learned potential, ±0.6 kcal/mol)

reaction energy in kcal/mol
CSNCOC(C)(O)SC>>CS.CSNCOC(C)=O  -5.5
C=CCOC(O)SC>>C=CCOC=O.CS  -0.6
CS[C@]1(O)O[C@H]1S>>CS.O=C1OC1S  12.0
CCN/C(SC)=C(/C)CC>>CCN=C=C(C)CC.CS  26.7
C#CC(C)(O)CS>>C#CC(C)=O.CS  15.0
C=C(O)[C@H](C)[C@H](N)CS>>C=C(O)C(C)C=N.CS  19.8
CCC(C)(CS)NC>>CC/C(C)=N\C.CS  16.3